Calculated reactions, lowest barriers found (electronic energies, gas phase; products apart; from a machine-learned potential)

reaction, barrier, reaction energy (kcal/mol)
CS(=O)(=O)NC(=S)NC(F)(F)F>>CS(=O)(O)=NC(=S)NC(F)(F)F  44.0 ± 0.8  14.5 ± 0.8
CS(=O)(=O)NC(=S)NC(F)(F)F>>CS(=N)(=O)O.FC(F)(F)N=C=S  46.1 ± 0.8  40.6 ± 0.8
CS(=O)(=O)NC(=S)NC(F)(F)F>>CS(=O)(=O)[NH2+]/C([S-])=N/C(F)(F)F  51.4 ± 0.8  33.7 ± 0.8
CS(=O)(=O)NC(=S)NC(F)(F)F>>CS(=O)(=O)NC(=S)N=C(F)F.F  66.6 ± 0.9  28.0 ± 0.8
CS(=O)(=O)NC(=S)NC(F)(F)F>>C=S(=O)(O)NC(=S)NC(F)(F)F  69.0 ± 0.8  50.3 ± 0.9
CS(=O)NC(=S)NCCl>>C[S+](O)N/C([S-])=N/CCl  28.3 ± 0.6  26.8 ± 0.6
CS(=O)NC(=S)NCCl>>CS(=O)/N=C(/S)NCCl  31.2 ± 0.6  5.2 ± 0.6
CS(=O)NC(=S)NCCl>>C[S+](O)/N=C(\[S-])NCCl  32.1 ± 0.6  3.7 ± 0.6
CS(=O)NC(=S)NCCl>>CS(=O)NC1=NCS1.Cl  39.3 ± 0.7  28.6 ± 0.6
CS(=O)NC(=S)NCCl>>C=NC(=S)NS(C)=O.Cl  43.6 ± 0.7  24.4 ± 0.6
CS(=O)NC(=S)NCCl>>[CH2-][S+](O)NC(=S)NCCl  55.7 ± 0.6  33.5 ± 0.6
O=CNC(=S)NCF>>O=C/N=C(/S)NCF  36.3 ± 0.6  15.7 ± 0.6
O=CNC(=S)NCF>>FCN=C=S.N=CO  41.2 ± 0.6  33.1 ± 0.6
O=CNC(=S)NCF>>O/C=N/C(=S)NCF  48.4 ± 0.6  13.5 ± 0.6
O=CNC(=S)NCF>>O=CN/C(S)=N\CF  48.8 ± 0.6  21.4 ± 0.6
O=CNC(=S)NCF>>[O-]/C=N\C(=S)[NH2+]CF  59.7 ± 0.6  34.8 ± 0.6
O=CNC(=S)NCF>>F.[S-]C1=NCOC=[NH+]1  61.4 ± 0.6  45.6 ± 0.6
O=CNC(=S)NCF>>C=NC(=S)NC=O.F  62.6 ± 0.6  24.4 ± 0.6
O=CNC(=S)NCF>>O=C[NH2+]/C([S-])=N/CF  64.3 ± 0.6  45.4 ± 0.6
COc1ccc(NC(=S)Nc2ccco2)cc1>>COc1ccc(/N=C(\[S-])[NH2+]c2ccco2)cc1  46.2 ± 1.2  31.0 ± 1.2